[1,3] hydrogen shift, calculated (gas phase, no zero-point energy; closed-shell steps only)

reaction energy in kcal/mol
C=CC(=S)N(C)C | C=C=C(S)N(C)C | 30.5 ± 0.5
NC1CC1 | [NH3+]C1[CH-]C1 | 72.6 ± 0.3
CC(=O)CC(N)P(C)C | C=C(O)CC(N)P(C)C | 8.6 ± 0.6
C/C=N/C(=O)CC(=O)S | C/C=N/C(O)=C\C(=O)S | 7.9 ± 0.6
CC(C)C(N)C[N+](=O)[O-] | CC(C)C(N)/C=[N+](/[O-])O | 14.6 ± 0.6
N[C@H](CF)C[C@@H]1CO1 | [NH3+][C@H]([CH-]F)C[C@@H]1CO1 | 66.4 ± 0.6
CC1=CC[C@H](N)[C@@H]1N=O | CC1=CCC(N)/C1=N/O | -18.8 ± 0.6
C=COCC1=NCBO1 | C=CO/C=C1/NCBO1 | 13.5 ± 0.6
NC1=C(Cl)OCC1=S | Nc1c(S)coc1Cl | 0.7 ± 0.6
CC(=O)O[C@H]1C[C@H]1S(C)(=O)=O | CC(=O)OC1CC1=S(C)(=O)O | 50.6 ± 0.8
C=NCC([SiH3])=S | C=N/C=C(\[SiH3])S | -6.2 ± 0.4
NOC(=O)C(O)S | NO/C(O)=C(\O)S | 27.4 ± 0.5
C=C(C)CC(N)C=O | C=C(C)C/C(N)=C\O | 4.9 ± 0.6
CC(=O)NCCN | C=C([O-])[NH2+]CCN | 42.4 ± 0.5
NC(C=O)CC(F)(F)F | N/C(=C/O)CC(F)(F)F | 6.1 ± 0.6
C=N/C(=C/C)C(C)=S | C=N/C(=C/C)C(=C)S | 5.2 ± 0.6
CC(=O)NCC(N)NC(C)=O | CC(=O)NCC([NH3+])/N=C(/C)[O-] | 29.7 ± 0.8
CC(N)S | CC([NH3+])[S-] | 23.1 ± 0.3
NC([SiH3])C[N+](=O)[O-] | NC([SiH3])/C=[N+](/[O-])O | 14.4 ± 0.5
NC(=O)[C@H]1C[C@H]1Cl | N=C(O)[C@H]1C[C@H]1Cl | 12.3 ± 0.5
CC(=O)CC(N)CO | C=C(O)CC(N)CO | 12.7 ± 0.6
CC(N)S(C)=O | [CH2-][S+](O)C(C)N | 27.9 ± 0.4
CC(=O)C(N)CCl | C/C(O)=C(\N)CCl | 10.1 ± 0.5
NCCOC(F)OCS | [NH3+]C[CH-]OC(F)OCS | 60.0 ± 0.6
C=NC/C(C=O)=N/CN | C=N/C=C(\C=O)NCN | -10.7 ± 0.6